Calculated reactions, lowest barriers found (gas phase, no zero-point energy; products apart; closed-shell steps only; ±0.5 kcal/mol)

{"reactant": "O=Cc1ccccc1", "reactions_kcal_mol": [{"product": "C1=CC2=COC2C=C1", "barrier": 71, "reaction_energy": 65, "type": "ring closure (ring of 4)"}, {"product": "[C-]#[O+].c1ccccc1", "barrier": 91, "reaction_energy": 4, "type": "loss of carbon monoxide"}, {"product": "O=C=C1C=CC=CC1", "barrier": 92, "reaction_energy": 36, "type": "[1,3] hydrogen shift"}, {"product": "O=C=C1C=CCC=C1", "barrier": 98, "reaction_energy": 33, "type": "[1,5] hydrogen shift"}]}